Calculated reactions, lowest barriers found (gas phase, electronic energies; reactants and products apart; closed-shell steps only; machine-learned potential)

**CN1OC(O)CC1=O**

| product | barrier (kcal/mol) | reaction energy (kcal/mol) | kind |
|---|---|---|---|
| CN(O)C(=O)CC=O | 44.9 ± 0.6 | 6.6 ± 0.6 |  |
| C/[N+]([O-])=C(\O)CC=O | 58.0 ± 0.6 | 22.8 ± 0.6 |  |
| Cn1occc1=O.O | 63.8 ± 0.6 | 9.8 ± 0.6 | loss of water |
| C=C(O)N(C)OC=O | 63.9 ± 0.6 | 18.2 ± 0.6 |  |
| C=NC(=O)CC(O)O | 67.9 ± 0.6 | -19.2 ± 0.6 |  |
| CN1OC(O)C=C1O | 76.0 ± 0.6 | 22.3 ± 0.6 | [1,3] hydrogen shift |
| CC(=O)N(C)OC=O | 86.3 ± 0.6 | -1.2 ± 0.6 |  |

* * *

**CNC(=O)SN.COCC#N**

| product | barrier (kcal/mol) | reaction energy (kcal/mol) | kind |
|---|---|---|---|
| C/N=C(\OC(=N)COC)SN | 46.3 ± 0.8 | 11.3 ± 0.8 | addition |
| CNC(O)(N=C=COC)SN | 52.4 ± 0.8 | 36.3 ± 0.8 | addition |
| COCC(=N)N(C)C(=O)SN | 61.9 ± 0.8 | -6.9 ± 0.8 | addition |
| CNSC(=O)NC.N#CCO | 74.7 ± 0.8 | -2.1 ± 0.8 |  |

* * *

**CCCC/C=[NH+]/[B-]1(C)CC(=S)O1**

| product | barrier (kcal/mol) | reaction energy (kcal/mol) | kind |
|---|---|---|---|
| CCCC/C=N/B(C)CC(O)=S | 39.2 ± 0.8 | 1.5 ± 0.8 |  |

* * *

**[SiH3]NN1C[C@H]2C[C@H]21**

| product | barrier (kcal/mol) | reaction energy (kcal/mol) | kind |
|---|---|---|---|
| [SiH3]N1C[C@H]2C[C@H]2N1 | 53.7 ± 2.1 | -18.9 ± 0.5 |  |
| N[SiH2]N1C[C@H]2C[C@H]21 | 60.5 ± 0.5 | -48.8 ± 0.5 |  |